Calculated reactions and barriers (electronic energies, gas phase; products apart; closed-shell steps only; from a machine-learned potential)

reactant: CC[NH:1][S:2][CH2:3]CCCl
product: CC[NH2:1].ClCC[CH:3]=[S:2]
bonds: broken N1-S2, C3-H4; formed N1-H4
barrier: 229 ± 2 kJ/mol
reaction energy: 62 ± 2 kJ/mol

reactant: CCNSC[CH2:1][CH2:2][Cl:3]
product: CCNSC[CH:1]=[CH2:2].[ClH:3]
bonds: broken C1-H4, C2-Cl3; formed Cl3-H4
barrier: 246 ± 2 kJ/mol
reaction energy: 84 ± 2 kJ/mol

reactant: CCN[S:1][CH2:2][CH2:3]CCl
product: CCN[SH:1].ClC[CH:3]=[CH2:2]
bonds: broken S1-C2, C3-H4; formed S1-H4
barrier: 338 ± 2 kJ/mol
reaction energy: 110 ± 2 kJ/mol

reactant: CC1=CC[C@H](C)[C@:1]([CH3:2])([Cl:3])C1
product: CC1=CCC(C)[C:1](=[CH2:2])C1.[ClH:3]
bonds: broken C1-Cl3, C2-H4; formed Cl3-H4
barrier: 201 ± 3 kJ/mol
reaction energy: 91 ± 3 kJ/mol

reactant: CC1=CC[C@H:1](C)[C@:2](C)(Cl)[CH2:3]1
product: CC(=CC/[C:1](C)=[C:2](/C)Cl)[CH3:3]
bonds: broken C1-H4, C2-C3; formed C3-H4
barrier: 396 ± 9 kJ/mol
reaction energy: 95 ± 3 kJ/mol

reactant: CC1=CC[C@H:1]([CH3:2])[C@:3](C)(Cl)C1
product: C/C(=C/C[CH:1]=[CH2:2])C[CH:3](C)Cl
bonds: broken C1-C3, C2-H4; formed C3-H4
barrier: 463 ± 3 kJ/mol
reaction energy: 113 ± 3 kJ/mol

reactant: CC1=CC[C@H](C)[C@@:1](Cl)([CH3:2])[CH2:3]1
product: CC(=CCC(C)[C:1](Cl)=[CH2:2])[CH3:3]
bonds: broken C1-C3, C2-H4; formed C3-H4
barrier: 504 ± 3 kJ/mol
reaction energy: 104 ± 3 kJ/mol

reactant: COC(C[C+:1](C)C)=[O:2]
product: C/[O+]=C1/C[C:1](C)(C)[O:2]1
bonds: formed C1-O2
barrier: 4 ± 1 kJ/mol
reaction energy: -53 ± 1 kJ/mol

reactant: COC([CH2:2][C+:1](C)C)=[O:3]
product: C/[O+]=C1/[CH:2]([CH:1](C)C)[O:3]1
bonds: broken C2-H4; formed C1-H4, C2-O3
barrier: 98 ± 1 kJ/mol
reaction energy: 88 ± 1 kJ/mol

reactant: CC[NH:4][O:3][C:2](C)(O)C#[CH:1]
product: CC[N:4]=[O:3].C[C:2](O)=C=[CH2:1]
bonds: broken C2-O3, N4-H5; formed C1-H5
barrier: 196 ± 3 kJ/mol
reaction energy: 96 ± 3 kJ/mol

reactant: C#C[C:1](C)([OH:2])[O:3]NCC
product: C#C[C:1](C)=[O:2].CCN[OH:3]
bonds: broken C1-O3, O2-H4; formed O3-H4
barrier: 208 ± 3 kJ/mol
reaction energy: 54 ± 3 kJ/mol

reactant: C#[C:1][C:2](C)(ONCC)[OH:3]
product: C#[CH:1].CCNO[C:2](C)=[O:3]
bonds: broken C1-C2, O3-H4; formed C1-H4
barrier: 279 ± 3 kJ/mol
reaction energy: 4 ± 3 kJ/mol

reactant: OCO[C:1]12CN1[S:2]2
product: OCO[C:1]1=[N+]([S-:2])C1
bonds: broken C1-S2
barrier: 107 ± 2 kJ/mol
reaction energy: 38 ± 2 kJ/mol

reactant: OCO[C:1]12[CH2:2][N:3]1[S:4]2
product: OCO[C:1]([N:3]=[CH2:2])=[S:4]
bonds: broken C1-C2, N3-S4
barrier: 121 ± 9 kJ/mol
reaction energy: -187 ± 2 kJ/mol

reactant: C1N2SC12[O:3][CH2:2][OH:1]
product: C1N2SC12[OH:3].[O:1]=[CH2:2]
bonds: broken O1-H4, C2-O3; formed O3-H4
barrier: 210 ± 2 kJ/mol
reaction energy: 60 ± 2 kJ/mol

reactant: OCOC12[CH2:1][N:2]1[S:3]2
product: OCOC1([SH:3])[CH:1]=[N:2]1
bonds: broken C1-H4, N2-S3; formed S3-H4
barrier: 239 ± 9 kJ/mol
reaction energy: -54 ± 2 kJ/mol

reactant: C[C@H]([C@@H:2]1CC[B:1]1C)[C:3]#[C:4]Cl
product: C[C@@H]1[C@@H:2]2CC[B:1](C)[C:4](Cl)=[C:3]12
bonds: broken B1-C2; formed B1-C4, C2-C3
barrier: 72 ± 3 kJ/mol
reaction energy: -118 ± 3 kJ/mol

reactant: C[C@@H](C#CCl)[C@H:3]1[B:1](C)C[CH2:2]1
product: CC(C#CCl)/[CH:3]=[CH:2]/C[BH:1]C
bonds: broken B1-C3, C2-H4; formed B1-H4
barrier: 166 ± 3 kJ/mol
reaction energy: 16 ± 3 kJ/mol

reactant: C[C@H]([C@@H]1C[CH2:2][B:1]1C)[C:3]#[C:4]Cl
product: C[C@@H]1[C@@H]2C[CH2:2][C:3]1=[C:4](Cl)[B:1]2C
bonds: broken B1-C2; formed B1-C4, C2-C3
barrier: 172 ± 3 kJ/mol
reaction energy: -57 ± 3 kJ/mol

reactant: C[C@@H](C#CCl)[C@H]1[B:1](C)[CH2:2][CH2:3]1
product: C[C@@H](C#CCl)[C@@H]([BH:1]C)[CH:3]=[CH2:2]
bonds: broken B1-C2, C3-H4; formed B1-H4
barrier: 198 ± 3 kJ/mol
reaction energy: 24 ± 3 kJ/mol